Lowest calculated barriers found (gas phase, electronic energies; reactants and products apart; closed-shell steps only; machine-learned potential)

CS[SiH3]
1. C=S.[SiH4]; barrier 327 ± 1 kJ/mol; ΔE 201 ± 1 kJ/mol
2. C.[SiH2]=S; barrier 327 ± 1 kJ/mol; ΔE 50 ± 1 kJ/mol  (loss of methane)
3. C1[SiH2]S1.[H][H]; barrier 344 ± 1 kJ/mol; ΔE 129 ± 1 kJ/mol  (loss of hydrogen)

* * *

C=C(C=O)C=C=C(C)C(C)N
1. C=C(C=O)CC#CC.CC=N; barrier 220 ± 3 kJ/mol; ΔE 85 ± 3 kJ/mol

* * *

CC(O)CS.FCCN=S
1. CC(CS)OSNCCF; barrier 122 ± 9 kJ/mol; ΔE -118 ± 9 kJ/mol  (addition)